Calculated relative energies of isomers, kcal/mol (gas phase, no zero-point energy; best shapes found; machine-learned potential)

| isomer | energy |
|---|---|
| CCC/C=C(/C)C#N | 0.0 |
| C=C(CC)C(C)C#N | 3.6 ± 0.6 |
| CC(C#N)C1CCC1 | 7.2 ± 0.6 |
| C[C@@H]1[C]N[C@@H]2CC[C@H]12 | 45.9 ± 0.6 |
| CC1(C2CCC2)C=N1 | 49.8 ± 0.6 |
| C[C@@H]1[C]N[C@H]2C[C@@H]1C2 | 50.6 ± 0.6 |

| isomer | energy |
|---|---|
| CC1=NC(C)=NC(C)C1 | 0.0 |
| CC1=NC=CC(C)(C)N1 | 0.6 ± 0.6 |
| CC1=NC(C)(C)CC=N1 | 3.9 ± 0.6 |
| CC1=NCC2N1C2(C)C | 19.1 ± 0.6 |
| CC1=NCCC2(C)CN12 | 20.1 ± 0.6 |
| C=C1[N-]C(C)(C)CC=[NH+]1 | 49.8 ± 0.6 |

| isomer | energy |
|---|---|
| N#CCC(C#N)CC#N | 0.0 |
| N#CCC(C#N)C=C=N | 24.9 ± 0.6 |
| N#CCC1(C#N)CC1=N | 37.4 ± 0.6 |
| N#C[C@@H]1C[C]N[C@H]1C#N | 40.7 ± 0.6 |

| isomer | energy |
|---|---|
| O=S(=O)([O-])OCc1ccc(F)cc1 | 0.0 |
| C=C1C=CC(F)=CC1OS(=O)(=O)[O-] | 28.7 ± 0.9 |
| O=S1(=O)OCC2=C[C@@H]([O-])C(F)=C[C@H]21 | 78.7 ± 0.9 |

| isomer | energy |
|---|---|
| C=CCC(C#N)C(F)(F)F | 0.0 |
| C/C=C\C(C#N)C(F)(F)F | 0.1 ± 0.7 |
| C[C@@H]1C[C@]1(C#N)C(F)(F)F | 4.0 ± 0.7 |
| C=CCC(=C=N)C(F)(F)F | 24.4 ± 0.7 |
| C=CCN=C=CC(F)(F)F | 29.1 ± 0.7 |
| C=C[C@@H]1C(=N)[C@H]1C(F)(F)F | 35.4 ± 0.7 |

| isomer | energy |
|---|---|
| C=C(CBr)C(=O)C#N | 0.0 |
| C=C(C#CN=O)CBr | 87.5 ± 0.6 |
| C=C1C/C1=C(\Br)N=O | 90.4 ± 0.6 |

| isomer | energy |
|---|---|
| COC(C)C#N | 0.0 |
| CC1[C]NCO1 | 31.5 ± 0.4 |
| COC1CC1=N | 41.5 ± 0.4 |

| isomer | energy |
|---|---|
| CC(=O)CC(C)C#N | 0.0 |
| C=C1CC(C)C(=N)O1 | 8.8 ± 0.6 |
| C=C(O)CC(C)C#N | 11.1 ± 0.6 |
| CC(=O)CC(C)=C=N | 26.9 ± 0.6 |
| CC(=O)[C@@H]1C(=N)[C@@H]1C | 38.6 ± 0.6 |
| CC1=C=NC(C)(O)C1 | 75.5 ± 2.1 |

| isomer | energy |
|---|---|
| CC(=O)OC1=[NH+]C=CC1C(C)(C)C | 0.0 |
| CC(=O)OC1=[NH+]C=CC1CC(C)C | 2.6 ± 0.9 |
| CC(=O)OC1(C(C)(C)C)C=CC=[NH+]1 | 6.6 ± 0.9 |

| isomer | energy |
|---|---|
| O=C1CCNSN1CF | 0.0 |
| FCOC1=NSNCC1 | 11.8 ± 0.6 |
| O=C(CCN=S)NCF | 19.6 ± 2.1 |
| O/C(CCN=S)=N\CF | 32.4 ± 2.1 |
| OC12CCN1SN2CF | 48.4 ± 0.7 |